Lowest calculated barriers found (gas phase, no zero-point energy; relative to separate molecules; products apart, ions in contact; closed-shell steps only)

From C=C(C#N)C(N)CS
- C/C(C#N)=C\N.C=S: ΔE = +20.3 ± 0.6 kcal/mol, activation energy 39.3 ± 0.6 kcal/mol
- N=C=C1CSCC1N: ΔE = +11.6 ± 0.6 kcal/mol, activation energy 58.1 ± 0.7 kcal/mol
- C=C1C(=N)SCC1N: ΔE = -5.7 ± 0.6 kcal/mol, activation energy 59.6 ± 0.6 kcal/mol
- C=C1[C]NSCC1N: ΔE = +44.2 ± 0.6 kcal/mol, activation energy 66.3 ± 0.6 kcal/mol
- C=C=C=N.N=CCS: ΔE = +61.8 ± 0.6 kcal/mol, activation energy 68.5 ± 0.6 kcal/mol
- C=C(C#N)C=[NH2+].C[S-]: ΔE = +42.9 ± 0.6 kcal/mol, activation energy 79.1 ± 0.6 kcal/mol
- C=CC#N.N=CCS: ΔE = +22.1 ± 0.6 kcal/mol, activation energy 80.1 ± 0.6 kcal/mol
From C1=CPCCC1.C[C@]12CS[C@H]1N2
- C[C@]12CS[C@H]1N2[C@@H]1CCCPC1: ΔE = -17.2 ± 0.8 kcal/mol, activation energy 60.9 ± 0.8 kcal/mol  (addition)
- C[C@]12CS[C@H]1N2[C@H]1CCCPC1: ΔE = -12.1 ± 0.8 kcal/mol, activation energy 76.0 ± 0.8 kcal/mol  (addition)
From NCC#CC(O)=C=O
- NC=C=C=C(O)C=O: ΔE = -10.0 ± 0.6 kcal/mol, activation energy 62.2 ± 0.6 kcal/mol  ([1,5] hydrogen shift)
- O=CC(O)=C=C1CN1: ΔE = +4.7 ± 0.6 kcal/mol, activation energy 69.1 ± 2.1 kcal/mol